Partners for Nc1ccc(/C=C/C=O)cc1: lowest calculated barriers found (gas phase, no zero-point energy; relative to separate molecules; machine-learned potential, ±4 kJ/mol)

| partner | products | barrier (kJ/mol) | reaction energy (kJ/mol) |
|---|---|---|---|
| methylamine | CNC(C=O)Cc1ccc(N)cc1 | 207 | -48 |
| ozone | Nc1ccc([C@H]2OOO[C@@H]2C=O)cc1 | 19 | -199 |
| phosphine | Nc1ccc(C(P)/C=C\O)cc1 | 134 | -38 |
| hydrogen fluoride | Nc1ccc(/C=C/C(O)F)cc1 | 136 | -22 |
| acetic acid | CC(=O)OC(CC=O)c1ccc(N)cc1 | 141 | -31 |
| dimethylamine | CN(C)C(CC=O)c1ccc(N)cc1 | 153 | -50 |